Easiest reactions found, calculated (gas phase, electronic energies; reactants and products apart; closed-shell steps only; machine-learned potential)

reaction, barrier, reaction energy (kcal/mol)
N/C(O)=C(\F)[C-]1[S+]2OC12F>>NC(=O)C(F)=C=C(F)OS,17.7 ± 0.7,-3.6 ± 0.7
N/C(O)=C(\F)[C-]1[S+]2OC12F>>NC(=O)/C(F)=C1/SOC1F,25.1 ± 0.7,-25.2 ± 0.7
FC1=CP1.NC(=C=S)CCl>>N/C(CCl)=C(\S)C1(F)C=P1,19.6 ± 0.8,-49.9 ± 0.7
C1=C2NCNC1S2>>C=N.N=C1C=CS1,5.3 ± 0.5,-32.6 ± 0.6
C1=C2NCNC1S2>>S=C1C=CNCN1,22.2 ± 0.6,-85.7 ± 0.5
CC/C=C(\C)CCCC>>C=C(C)CCC.C=CC,58.8 ± 0.4,+23.2 ± 0.4
CC/C=C(\C)CCCC>>C.C=CC(=C)CCCC,80.4 ± 2.0,+18.3 ± 0.4
CC/C=C(\C)CCCC>>CCC[C@@]1(C)C[C@@H]1CC,81.6 ± 2.0,+6.0 ± 0.4
CC/C=C(\C)CCCC>>CC[C@@H]1CCCC[C@H]1C,105.2 ± 0.4,-19.1 ± 0.4
CC/C=C(\C)CCCC>>C.CCC=C=CCCC,109.5 ± 2.0,+31.8 ± 0.4
C=N/C(C)=C(/C)CCl>>C=C(C)/C(C)=N\CCl,31.8 ± 0.6,0.0 ± 0.6
C=N/C(C)=C(/C)CCl>>C/N=C(C)\C(C)=C\Cl,36.9 ± 0.6,+0.3 ± 0.6
C=N/C(C)=C(/C)CCl>>C=C(CCl)/C(C)=N/C,84.4 ± 0.6,-0.9 ± 0.6
C=N/C(C)=C(/C)CCl>>CC1=C(C)C(Cl)CN1,94.3 ± 0.6,-19.3 ± 0.6
C=CC(S)CS.S=C=C1SC1S>>SC/C(S)=C\CS/C=C1\SC1S,20.5 ± 0.8,-30.7 ± 0.8